Computed barriers and reaction energies (gas phase, no zero-point energy; products apart; closed-shell steps only; machine-learned potential)

O=[C:1]1[CH2:2]C=C(Cl)[C:3]1=O → O=[CH:1]/[CH:2]=C\C(Cl)=[C:3]=O (rearrangement): broken C1–C3, C2–H4; formed C1–H4; barrier 3.08 ± 0.09 eV, energy change 1.17 ± 0.02 eV

O=C1C(Cl)=C[CH2:2]C1=[O:1] → O=C1C(Cl)=C[CH:2]=C1[OH:1] ([1,3] hydrogen shift): broken C2–H3; formed O1–H3; barrier 3.42 ± 0.02 eV, energy change 0.37 ± 0.02 eV

O=C1C(=[O:2])C(Cl)=C[CH2:1]1 → O=C1C([OH:2])=C(Cl)C=[CH:1]1 ([1,5] hydrogen shift): broken C1–H3; formed O2–H3; barrier 4.19 ± 0.02 eV, energy change 0.31 ± 0.03 eV

O=C1C[CH:1]=[C:2]([Cl:3])C1=O → O=C1C[C:1]#[C:2]C1=O.[ClH:3] (loss of hydrogen chloride): broken C1–H4, C2–Cl3; formed Cl3–H4; barrier 4.47 ± 0.03 eV, energy change 3.37 ± 0.02 eV

FC1=C=[N:1][S:2][CH2:3][O:4]1 → FC(C#[N:1])=[O:4].[S:2]=[CH2:3] (retro-[4+2] cycloaddition): broken N1–S2, C3–O4; barrier 0.15 ± 0.02 eV, energy change -1.85 ± 0.02 eV